Computed reactions and their energies (gas phase, no zero-point energy; products apart; ±0.03 eV)

product, reaction energy (eV)

# NC(=O)C(O)COP(=O)(O)O
NC(=O)C1COP(O)(O)(O)O1	0.49
NC12OC1COP(O)(O)(O)O2	2.08
N/C(O)=C(\O)COP(=O)(O)O	1.24  ([1,3] hydrogen shift)
# C=C(C)C(O)COP(=O)(O)O
C=C(C)C1COP(O)(O)(O)O1	0.37
C=C(C)C1COP(=O)(O)O1.O	0.48  (loss of water)
C=C(C)C(CO)OP(=O)(O)O	-0.02
CC1(C)OC1COP(=O)(O)O	0.49
C=C1CO[PH](O)(O)OCC1O	2.23
C=C(C)C=O.COP(=O)(O)O	0.68